Computed reactant, transition state and product (gas phase, electronic energies; ±1.5 kJ/mol)

C=CCCOC(C)CC → C=CC=C.CCC(C)O (loss of butadiene)

25
reactant, positions in Å
C -0.31 -2.22 1.89
C -1.29 -1.33 1.96
C -1.18 0.15 1.70
C 0.24 0.65 1.47
O 0.81 0.15 0.27
C 0.51 0.94 -0.88
C 1.55 2.04 -1.04
C 0.49 -0.00 -2.07
C -0.64 -1.02 -1.99
H 0.70 -1.94 1.60
H -0.49 -3.26 2.11
H -2.29 -1.67 2.23
H -1.80 0.41 0.84
H -1.60 0.69 2.55
H 0.24 1.75 1.46
H 0.89 0.32 2.28
H -0.48 1.38 -0.76
H 1.59 2.67 -0.15
H 2.53 1.60 -1.18
H 1.31 2.67 -1.89
H 1.46 -0.51 -2.11
H 0.40 0.59 -2.98
H -0.61 -1.71 -2.83
H -0.56 -1.60 -1.07
H -1.61 -0.52 -2.00

25
transition state, 277 kJ/mol above the reactant
C -0.23 -2.25 2.69
C -1.18 -1.31 2.54
C -1.05 -0.04 1.81
C 0.23 0.58 1.63
O 0.51 0.00 0.01
C 0.39 0.98 -1.03
C 1.58 1.91 -1.00
C 0.28 0.25 -2.36
C -0.83 -0.78 -2.41
H 0.75 -2.15 2.25
H -0.44 -3.15 3.25
H -2.15 -1.50 2.96
H -0.57 -0.32 0.42
H -1.90 0.63 1.85
H 0.27 1.65 1.50
H 1.10 0.15 2.10
H -0.54 1.54 -0.86
H 1.64 2.46 -0.06
H 2.50 1.35 -1.13
H 1.50 2.64 -1.81
H 1.24 -0.23 -2.56
H 0.13 1.00 -3.14
H -0.91 -1.22 -3.40
H -0.65 -1.59 -1.70
H -1.80 -0.33 -2.16

25
product, 40 kJ/mol relative to the reactant
C -0.28 -1.79 2.37
C -1.43 -1.15 2.11
C -1.59 0.30 1.94
C -0.68 1.23 2.26
O 1.31 -0.34 -0.07
C 0.99 0.63 -1.06
C 2.30 1.23 -1.53
C 0.21 0.01 -2.21
C -1.13 -0.57 -1.78
H 0.66 -1.26 2.48
H -0.26 -2.86 2.48
H -2.33 -1.74 1.99
H 0.50 -0.68 0.30
H -2.53 0.62 1.52
H -0.87 2.28 2.09
H 0.28 0.97 2.70
H 0.37 1.42 -0.61
H 2.84 1.66 -0.68
H 2.92 0.45 -1.97
H 2.13 2.00 -2.27
H 0.83 -0.77 -2.66
H 0.05 0.78 -2.97
H -1.67 -0.98 -2.63
H -1.00 -1.39 -1.06
H -1.76 0.19 -1.32

Changing bonds at start, saddle and product (Å; atoms numbered as listed): C3–H13 1.09, 1.50, 2.82; C4–O5 1.42, 1.74, 3.44; O5–H13 2.68, 1.20, 0.96